Calculated relative energies of isomers, kcal/mol (gas phase, no zero-point energy; best shapes found; from a machine-learned potential, ±0.8 kcal/mol)

isomer,energy
C=C(C)C(C)(F)CN,0.0
CC1(F)CNC1(C)C,5.1
CC1(C)CC1(F)CN,10.7

isomer,energy
CC(C)P[C@]1(F)CC=N[C@@H]1N,0.0
CC(C)PC(F)(C=N)CC=N,15.5
C/C=N\C(N)/C(F)=P/C(C)C,22.4
CC(C)P[C@]1(F)C=C[N-][C@@H]1[NH3+],41.1